Computed barriers for different R in [R]CC(=O)Cl with 1,3-butadiene (addition) (electronic energies, gas phase; relative to separate molecules; lowest routes found; machine-learned potential, ±0.8 kcal/mol)

R = cyanomethyl: C=CC=C.N#CCCC(=O)Cl → C=CCCO/C(Cl)=C\CC#N

R,barrier / kcal/mol,reaction energy / kcal/mol
4-chlorophenyl,44,+4
trifluoromethyl,46,+7
formyl,41,+1
trifluoromethoxy,47,+7
cyanomethyl,47,+7
hydroxymethyl,51,+10